Calculated reactions (electronic energies, gas phase; machine-learned potential, ±3 kJ/mol)

reactant: C=C/[C:1](CC[NH2:2])=[O+]\C(C)=O
product: C=C[C:1]1(OC(C)=O)CC[NH2+:2]1
bonds: formed C1–N2
barrier: 5 kJ/mol

reactant: C=C/C(=[O+]\C(C)=O)[CH2:1]C[NH2:2]
product: C=C/C(OC(C)=O)=[CH:1]\C[NH3+:2]
bonds: broken C1–H3; formed N2–H3
barrier: 133 kJ/mol